Lowest calculated barriers found (electronic energies, gas phase; reactants and products apart; closed-shell steps only; from a machine-learned potential)

{
  "reactant": "COCS[C@@]12C[C@]1([C@H](Cl)Br)C2",
  "reactions_kj_mol": [
    {
      "product": "C=C(SCOC)C(=C)C(Cl)Br",
      "reaction_energy": -99,
      "barrier": 181,
      "error": 3
    },
    {
      "product": "C=C1C[C@]1(SCOC)[C@H](Cl)Br",
      "reaction_energy": -25,
      "barrier": 341,
      "error": 9
    }
  ]
}
{
  "reactant": "C=C(N)/C=N/N.S=C1CP1",
  "reactions_kj_mol": [
    {
      "product": "N=C(/C=N/N)CSC1CP1",
      "reaction_energy": -129,
      "barrier": 45,
      "error": 3,
      "type": "addition"
    },
    {
      "product": "NN=C=C(N)CSC1CP1",
      "reaction_energy": -41,
      "barrier": 117,
      "error": 3,
      "type": "addition"
    },
    {
      "product": "C=C(N)/C=N/NSC1CP1",
      "reaction_energy": -91,
      "barrier": 168,
      "error": 3,
      "type": "addition"
    }
  ]
}
{
  "reactant": "C=C(O)CC(=O)P",
  "reactions_kj_mol": [
    {
      "product": "C=C(O)P.C=C=O",
      "reaction_energy": 115,
      "barrier": 165,
      "error": 2,
      "type": "loss of ketene"
    },
    {
      "product": "C=C(C)O.O=C=P",
      "reaction_energy": 40,
      "barrier": 170,
      "error": 2
    },
    {
      "product": "O=C1CC(O)(P)C1",
      "reaction_energy": 28,
      "barrier": 170,
      "error": 2
    },
    {
      "product": "C=C(O)CC(O)=P",
      "reaction_energy": 27,
      "barrier": 200,
      "error": 2,
      "type": "[1,3] hydrogen shift"
    },
    {
      "product": "C=C1CC(O)(P)O1",
      "reaction_energy": 71,
      "barrier": 226,
      "error": 2
    },
    {
      "product": "O=C1CC(O)CP1",
      "reaction_energy": -67,
      "barrier": 251,
      "error": 9
    },
    {
      "product": "C=C(O)CC1OP1",
      "reaction_energy": 28,
      "barrier": 267,
      "error": 9
    },
    {
      "product": "C=C(O)/C=C(/O)P",
      "reaction_energy": 40,
      "barrier": 272,
      "error": 2,
      "type": "[1,3] hydrogen shift"
    }
  ]
}
{
  "reactant": "C/C=C(\\N)C(C)(C)OCF",
  "reactions_kj_mol": [
    {
      "product": "CCC(N)=C(C)C.O=CF",
      "reaction_energy": 4,
      "barrier": 187,
      "error": 3
    },
    {
      "product": "C=CC(=N)C(C)(C)OCF.[H][H]",
      "reaction_energy": 149,
      "barrier": 292,
      "error": 3,
      "type": "loss of hydrogen"
    },
    {
      "product": "CCC(=N)C(C)(C)OCF",
      "reaction_energy": -3,
      "barrier": 347,
      "error": 3
    }
  ]
}
{
  "reactant": "CC1(Cl)OON1N",
  "reactions_kj_mol": [
    {
      "product": "CC(Cl)(N=[NH2+])O[O-]",
      "reaction_energy": 44,
      "barrier": 59,
      "error": 9,
      "type": "ring opening"
    },
    {
      "product": "CC(=O)Cl.NN=O",
      "reaction_energy": -292,
      "barrier": 71,
      "error": 9,
      "type": "retro-[2+2] cycloaddition"
    }
  ]
}
{
  "reactant": "C=C(F)C(F)O/N=C(\\C)F",
  "reactions_kj_mol": [
    {
      "product": "CC(F)(C/C(F)=C/F)N=O",
      "reaction_energy": 64,
      "barrier": 197,
      "error": 3,
      "type": "[3,3] sigmatropic shift"
    },
    {
      "product": "C=C(F)N1C[C@H](F)[C@H](F)O1",
      "reaction_energy": 15,
      "barrier": 306,
      "error": 9
    },
    {
      "product": "C=C=NOC(F)C(=C)F.F",
      "reaction_energy": 135,
      "barrier": 346,
      "error": 3,
      "type": "loss of hydrogen fluoride"
    }
  ]
}
{
  "reactant": "C#CCSC(=N)C(C)F",
  "reactions_kj_mol": [
    {
      "product": "C=C=CNC(=S)C(C)F",
      "reaction_energy": -48,
      "barrier": 134,
      "error": 3,
      "type": "[3,3] sigmatropic shift"
    },
    {
      "product": "C=C1CS/C(=C(/C)F)N1",
      "reaction_energy": -101,
      "barrier": 257,
      "error": 3
    },
    {
      "product": "C#CCSC(=N)C=C.F",
      "reaction_energy": 59,
      "barrier": 268,
      "error": 3,
      "type": "loss of hydrogen fluoride"
    },
    {
      "product": "C#CCS.CC(F)C#N",
      "reaction_energy": 62,
      "barrier": 269,
      "error": 3
    }
  ]
}
{
  "reactant": "CC[C@]1(C)O[C@]1(N)Br",
  "reactions_kj_mol": [
    {
      "product": "CCC(C)(Br)C(N)=O",
      "reaction_energy": -157,
      "barrier": 80,
      "error": 3
    },
    {
      "product": "CCC(C)(O)C(=N)Br",
      "reaction_energy": -71,
      "barrier": 137,
      "error": 2
    },
    {
      "product": "C=C(CC)C(N)(O)Br",
      "reaction_energy": -35,
      "barrier": 211,
      "error": 2
    }
  ]
}
{
  "reactant": "CC1(C)C=NC(N)NO1",
  "reactions_kj_mol": [
    {
      "product": "CC(C)(C=N)ONC=N",
      "reaction_energy": 48,
      "barrier": 250,
      "error": 3
    },
    {
      "product": "CC(C)(O)/C=N\\C(=N)N",
      "reaction_energy": -154,
      "barrier": 286,
      "error": 9
    },
    {
      "product": "CC1(C)ONC=NC1N",
      "reaction_energy": -11,
      "barrier": 292,
      "error": 3,
      "type": "[1,3] shift of a group"
    }
  ]
}
{
  "reactant": "COCCN1COC1",
  "reactions_kj_mol": [
    {
      "product": "C=NCCOC.C=O",
      "reaction_energy": 13,
      "barrier": 168,
      "error": 2,
      "type": "retro-[2+2] cycloaddition"
    }
  ]
}
{
  "reactant": "N/N=C1/C=C(N)CC1=O",
  "reactions_kj_mol": [
    {
      "product": "N=NC1=C(O)CC(N)=C1",
      "reaction_energy": 69,
      "barrier": 77,
      "error": 3,
      "type": "[1,5] hydrogen shift"
    }
  ]
}
{
  "reactant": "CCN(C)CC(C)C(N)=O",
  "reactions_kj_mol": [
    {
      "product": "CCN(C)CC(C)C(=N)O",
      "reaction_energy": 62,
      "barrier": 207,
      "error": 3,
      "type": "[1,3] hydrogen shift"
    },
    {
      "product": "C=C.CNCC(C)C(N)=O",
      "reaction_energy": 99,
      "barrier": 304,
      "error": 3,
      "type": "loss of ethylene"
    },
    {
      "product": "CCCN(C)CC.N=C=O",
      "reaction_energy": 83,
      "barrier": 375,
      "error": 3,
      "type": "loss of isocyanic acid"
    }
  ]
}